Isomers, calculated energies in kcal/mol (gas phase, electronic energies; best shapes found; ±0.6 kcal/mol)

| isomer | energy |
|---|---|
| CC(C)C1=C(CCN)CN1C | 0.0 |
| CC(C)C(=C=CCN)N(C)C | 8.0 |
| CC(C)/C(=C\C1CN1)N(C)C | 10.0 |

| isomer | energy |
|---|---|
| C/N=C\SPC(C)OC | 0.0 |
| C/N=C\P(S)C(C)OC | 0.4 |
| C/N=C(\S)PC(C)OC | 8.0 |
| CN/C(S)=P/C(C)OC | 8.0 |
| C/N=C(\[S-])[PH2+]C(C)OC | 22.6 |

| isomer | energy |
|---|---|
| CC1=NC(F)=NC1 | 0.0 |
| C=C1CNC(F)=N1 | 7.8 |
| C=C/N=C(/F)N=C | 29.2 |
| C=C=N/C(F)=N\C | 36.2 |
| N=C(F)N=C1CC1 | 39.6 |

| isomer | energy |
|---|---|
| C/C=C/C=C(/C)C(C)N | 0.0 |
| C=C(C/C=C/C)C(C)N | 5.0 |
| C=C[C@@H]1C[C@@]1(C)[C@@H](C)N | 10.1 |
| C=C[C@@H]1C[C@]1(C)[C@H](C)N | 11.3 |
| C[C@@H]1C[C@@]2([C@H](C)N)C[C@@H]12 | 14.1 |

| isomer | energy |
|---|---|
| CC/C(PN)=C1/NSCS1 | 0.0 |
| CCC(/C=N/SCS)=P\N | 2.8 |
| CCC(=C=NSCS)PN | 19.2 |

| isomer | energy |
|---|---|
| BC1=COCCSC1 | 0.0 |
| B/C(=C/OC=C)CS | 14.5 |
| B/C(=C/S)[C@@H]1O[C@@H]1C | 15.8 |

| isomer | energy |
|---|---|
| CC[C@@H]1C(=O)CO[C@]1(C)Br | 0.0 |
| CCC1=C(O)COC1(C)Br | 8.5 |
| CCC(=C=O)C(C)(Br)OC | 25.2 |

| isomer | energy |
|---|---|
| C=C/C(N)=N/SCF | 0.0 |
| N[C]C/C=N/SCF | 44.1 |
| N[C@@]12C[C@@H]1N2SCF | 55.6 |

| isomer | energy |
|---|---|
| C=C=C1CC(CN)C1=N | 0.0 |
| C=C=C1CC(CN)=C1N | 3.5 |
| C=C=C=C(N)C(=C)CN | 4.9 |
| CC#CCC(=C=N)CN | 5.8 |
| C=C=CCC(=C=N)CN | 9.3 |

| isomer | energy |
|---|---|
| N=C1N=CC(O)O1 | 0.0 |
| N=C(O)/N=C\C=O | 8.7 |
| N=c1occn1O | 41.9 |
| N=C1OCC=[N+]1[O-] | 42.2 |
| N#CN(O)/C=C\O | 57.2 |
| N=C1OC[C]N1O | 63.9 |